Easiest reactions found, calculated (gas phase, no zero-point energy; products apart; machine-learned potential)

Start: COC1C(=C=O)OC=C1C
- C=O.Cc1coc(C=O)c1: barrier 150 ± 2 kJ/mol   ΔE = -86 ± 2 kJ/mol
- C=O.CC1=CC(=C=O)OC1: barrier 199 ± 2 kJ/mol   ΔE = 46 ± 2 kJ/mol
- CO[C@H]1C(=C=O)[C@@]1(C)C=O: barrier 223 ± 9 kJ/mol   ΔE = 20 ± 2 kJ/mol
- COc1c(C)coc1C=O: barrier 239 ± 2 kJ/mol   ΔE = -128 ± 2 kJ/mol
- C=C1[C@H](OC)[C@]2(C=O)O[C@H]12: barrier 374 ± 2 kJ/mol   ΔE = 96 ± 2 kJ/mol


Start: C=CP(N=C)OC(C)F
- C#N.C/C=P/OC(C)F: barrier 196 ± 3 kJ/mol   ΔE = 54 ± 3 kJ/mol
- C=N/P=C\C.CC(=O)F: barrier 218 ± 3 kJ/mol   ΔE = 60 ± 3 kJ/mol
- C=N/P=C/C.CC(=O)F: barrier 227 ± 3 kJ/mol   ΔE = 61 ± 3 kJ/mol
- C=COP(C=C)N=C.F: barrier 237 ± 3 kJ/mol   ΔE = 96 ± 3 kJ/mol
- C#C.C/N=P\OC(C)F: barrier 249 ± 3 kJ/mol   ΔE = 148 ± 3 kJ/mol
- C=CF.C=CP(O)N=C: barrier 304 ± 3 kJ/mol   ΔE = 109 ± 3 kJ/mol